Ring closure (ring of 4): 12 computed examples (electronic energies, gas phase; closed-shell steps only; from a machine-learned potential, ±0.6 kcal/mol)

(reaction energy, barrier; kcal/mol)
- CC/C(=C/Br)C(=S)OC → CCC1=C(OC)SC1Br: 10.8, 43.0
- C=C(Cl)/C(=C/C)CC → CCC1=C(Cl)CC1C: 4.4, 39.7
- S=C(Cl)C1=CCOP1 → ClC1=C2POCC2S1: 15.5, 35.5
- C=C(F)C1=CSCC1 → FC1=C2CCSC2C1: 19.8, 44.6
- CC1=C(F)CC2C=C1O2 → CC1=C2O[C@@H]3C[C@@]1(F)[C@H]23: 13.5, 32.3
- C#CC(=C/C)/C(C)=C\Cl → C#CC1=C(C)[C@@H](Cl)[C@@H]1C: 0.7, 52.2
- C=C(C)C(=C)C(=C)Br → C=C(C)C1=C(Br)CC1: 1.5, 38.7
- C=C(C)C(=C)C(=C)Br → C=C(Br)C1=C(C)CC1: 3.0, 40.9
- C=NC=C=C(Cl)C#N → N#C/C(Cl)=C1/C=NC1: -11.8, 27.5
- C=C=CC(C)=C(CC)CC → C=C1C=C(C)C1(CC)CC: -6.3, 38.4
- C=C/C(=C/C)NN → CC1CC=C1NN: 4.9, 41.4
- C=C/C(=C/C(C)C)OC → COC1=CCC1C(C)C: 3.9, 40.6